Calculated reactions, lowest barriers found (gas phase, no zero-point energy; machine-learned potential, ±0.8 kcal/mol)

# C[C@@H]1BNC[C@@]1(C=O)C(=O)Cl

| product | barrier (kcal/mol) | reaction energy (kcal/mol) | kind |
|---|---|---|---|
| C=[NH+][BH-]1OC=C(C(=O)Cl)C1C | 21 | +3 | [3,3] sigmatropic shift |
| C[C@@H]1[BH2-][NH+]=C[C@@]1(C=O)C(=O)Cl | 72 | +29 | hydrogen shift |
| B=NCC(C=O)(CC)C(=O)Cl | 91 | +28 |  |